Isomers by computed energy, kcal/mol (electronic energies, gas phase; best shapes found)

isomer,energy
COC(=O)OC(C)C,0.0
COCC(C)OC=O,20.7 ± 0.3
COC(C)COC=O,21.3 ± 0.3
CO[C@H]1OC[C@@H](C)O1,25.6 ± 0.3
C=CCOC(O)OC,39.2 ± 0.3

isomer,energy
O=C=CCC(F)Cl,0.0
O=C/C=C(/F)CCl,1.1 ± 0.5
O/C=C\C=C(\F)Cl,7.5 ± 0.5
O=C[C@H]1C[C@@]1(F)Cl,12.2 ± 0.5
O/C=C1/CC1(F)Cl,30.4 ± 0.5

isomer,energy
C=NCC(C)(F)/C(C)=N/S,0.0
CC1=[N+]([S-])N(C)CC1(C)F,6.9 ± 0.7
C=C1N(S)N(C)CC1(C)F,18.3 ± 0.7
C=C1N([S-])[NH+](C)CC1(C)F,36.0 ± 0.7

isomer,energy
C=NC(=C)/C(=N/O)C(C)CBr,0.0
C=NC(=C)[C@H](N=O)[C@@H](C)CBr,18.0 ± 0.8
C[C@@H](CBr)[C@@H](N=O)C1=NCC1,19.5 ± 0.8

isomer,energy
COC(C)C(F)(F)C[SiH2]N,0.0
CC(OCN[SiH3])C(C)(F)F,10.1 ± 0.7
CC(OCN)C(F)(F)C[SiH3],21.2 ± 0.7
CC(F)(F)C(C[SiH3])OCN,24.3 ± 0.7

isomer,energy
C[C@]1(N)C=N[C@@](C)(S)C1,0.0
CC(=S)/N=C\C(C)(C)N,10.7 ± 0.6
C[C@]1(N)CN2S[C@@]2(C)C1,15.2 ± 0.6
C[C@]1(N)C=[NH+][C@@](C)([S-])C1,18.7 ± 0.6
C[C@]1(S)C[C@@]2(C)N[C@H]2N1,19.1 ± 0.6

isomer,energy
COCC1(OC)CCOO1,0.0
COC[C@]1(OC)OO[C@H]1C,15.9 ± 0.4
C=CC(COC)(OC)OO,16.4 ± 0.4

isomer,energy
C[C@H]1OCC[C@@](C)(S)O1,0.0
CC(=S)CCOC(C)O,8.0 ± 0.7
C=C[C@@](C)(S)O[C@@H](C)O,14.0 ± 0.7
C=COCCC(C)(O)S,14.0 ± 0.6
C=COC(C)(S)CCO,21.7 ± 0.6

isomer,energy
C=C1C/C(=C\Cl)C1=O,0.0
C=C=C1OC(Cl)C1=C,33.1 ± 0.6
C=C1CC2=C1OC2Cl,70.5 ± 0.6

isomer,energy
CC1=CC(S)CC1=O,0.0
CC1=C(O)CSC=C1,10.6 ± 0.6
CC1=C(O)C[C@H]2S[C@@H]12,12.2 ± 0.6
C=C1OC(S)C=C1C,17.6 ± 0.6
C=C(O)/C(C)=C\C=S,28.1 ± 0.6
C/C(O)=C(/C)C=C=S,30.3 ± 0.6